Calculated reaction path (electronic energies, gas phase; from a machine-learned potential, ±0.6 kcal/mol)

C[C@@H]1CO[C@](C)(C=N)C1 → C=C(C=N)CC(C)CO

22
reactant, positions in Å
C 2.6 0.4 -0.3
C 1.3 -0.3 -0.0
C 0.6 -0.8 -1.3
O -0.7 -1.1 -0.9
C -1.1 -0.2 0.2
C -1.7 -1.0 1.3
C -2.2 0.7 -0.4
N -2.4 1.9 -0.2
C 0.2 0.5 0.6
H 3.0 0.9 0.6
H 3.3 -0.2 -0.7
H 2.4 1.3 -1.0
H 1.5 -1.2 0.6
H 1.0 -1.8 -1.7
H 0.6 -0.1 -2.1
H -2.1 -0.4 2.1
H -2.5 -1.6 0.9
H -0.9 -1.7 1.7
H -2.9 0.1 -1.1
H -1.7 2.3 0.4
H 0.2 1.5 0.1
H 0.2 0.7 1.6

22
transition state, 64.4 kcal/mol above the reactant
C 2.5 0.1 -0.2
C 1.1 -0.4 0.0
C 0.5 -0.9 -1.3
O -0.9 -1.0 -1.1
C -1.2 0.1 0.5
C -1.6 -1.0 1.2
C -2.3 0.9 -0.0
N -2.4 2.2 -0.2
C 0.2 0.7 0.5
H 3.0 0.4 0.8
H 3.2 -0.6 -0.6
H 2.6 1.0 -0.8
H 1.1 -1.2 0.7
H 0.9 -1.8 -1.6
H 0.7 -0.1 -2.1
H -2.6 -1.2 1.4
H -1.2 -1.5 0.0
H -0.9 -1.4 2.0
H -3.2 0.4 -0.3
H -1.5 2.6 0.1
H 0.2 1.6 -0.1
H 0.4 1.0 1.6

22
product, 12.2 kcal/mol relative to the reactant
C 2.5 -0.0 0.1
C 1.0 -0.4 -0.0
C 0.7 -0.7 -1.5
O -0.7 -1.0 -1.7
C -1.3 0.2 0.8
C -1.6 -0.8 1.7
C -2.5 0.9 0.2
N -2.5 1.9 -0.6
C 0.1 0.7 0.5
H 2.7 0.1 1.2
H 3.1 -0.8 -0.3
H 2.6 0.9 -0.4
H 0.8 -1.3 0.6
H 1.3 -1.5 -1.8
H 0.9 0.2 -2.1
H -2.6 -1.0 1.9
H -1.0 -1.7 -1.2
H -0.8 -1.3 2.2
H -3.5 0.5 0.6
H -1.6 2.2 -0.8
H 0.1 1.5 -0.2
H 0.5 1.1 1.5

Changing bonds at start, saddle and product (Å; atoms numbered as listed): O4–C5 1.44, 1.97, 2.94; C6–H17 1.09, 1.37, 3.06; O4–H17 2.60, 1.29, 0.96


CC=C=C(C)NS → C/C=C/C(C)=[NH+]\[S-] ([1,4] hydrogen shift)

16
reactant, positions in Å
C -0.7 -2.4 -0.6
C -0.9 -1.0 -1.0
C -0.3 0.0 -0.4
C 0.4 1.0 0.1
C 1.7 1.5 -0.3
N -0.1 1.8 1.2
S -1.6 1.4 1.9
H -0.0 -2.6 0.2
H -0.3 -3.0 -1.5
H -1.7 -2.9 -0.3
H -1.6 -0.8 -1.8
H 1.7 2.5 -0.7
H 2.5 1.4 0.5
H 2.1 0.9 -1.2
H 0.6 2.1 1.9
H -1.3 0.1 2.4

16
transition state, 17.2 kcal/mol above the reactant
C -0.9 -2.5 -0.4
C -0.7 -1.0 -0.7
C -0.2 -0.1 0.1
C 0.4 1.1 0.2
C 1.6 1.5 -0.5
N -0.1 1.9 1.2
S -1.4 1.3 2.1
H -0.6 -2.7 0.6
H -0.4 -3.1 -1.1
H -2.0 -2.7 -0.5
H -1.0 -0.7 -1.7
H 1.5 2.5 -0.9
H 2.5 1.5 0.2
H 1.9 0.8 -1.3
H 0.6 2.5 1.6
H -0.8 -0.0 1.5

16
product, -21.1 kcal/mol relative to the reactant
C -0.3 -2.6 -0.4
C 0.1 -1.2 -0.5
C -0.3 -0.3 0.5
C 0.0 1.1 0.4
C 0.9 1.7 -0.7
N -0.3 1.9 1.3
S -1.3 1.7 2.7
H -0.9 -2.8 0.5
H 0.6 -3.2 -0.3
H -0.9 -2.9 -1.3
H 0.6 -0.9 -1.3
H 1.0 2.7 -0.6
H 1.8 1.2 -0.8
H 0.4 1.5 -1.7
H -0.1 2.9 1.2
H -0.9 -0.6 1.3

Bond lengths, start to saddle to product (Å; atoms in order): S7–H16 1.35, 1.56, 2.67; C3–H16 2.95, 1.51, 1.08


CCOC=C=C(O)CN → C#CC(=O)CN.CCO (loss of ethanol)

20
reactant, positions in Å
C -1.8 2.1 -2.0
C -0.8 1.3 -1.1
O -0.3 2.2 -0.2
C 0.5 1.6 0.7
C 0.9 0.4 0.8
C 1.2 -0.9 0.9
O 2.3 -1.5 0.3
C 0.5 -1.9 1.7
N -0.1 -2.9 0.8
H -2.6 2.5 -1.4
H -2.2 1.4 -2.8
H -1.3 2.9 -2.5
H 0.0 0.9 -1.7
H -1.3 0.5 -0.6
H 0.9 2.4 1.4
H 2.7 -0.8 -0.3
H -0.4 -1.4 2.2
H 1.1 -2.3 2.5
H -0.5 -3.7 1.3
H 0.7 -3.4 0.3

20
transition state, 41.8 kcal/mol above the reactant
C -1.3 2.1 -1.6
C -0.4 0.9 -1.4
O 0.8 1.3 -0.6
C 0.4 1.5 0.9
C 0.5 0.5 1.7
C 0.8 -0.7 1.1
O 1.7 -0.8 0.2
C 0.2 -2.0 1.6
N 0.1 -3.0 0.5
H -1.7 2.4 -0.6
H -2.1 1.8 -2.2
H -0.8 2.9 -2.0
H 0.0 0.6 -2.4
H -0.9 0.1 -0.9
H 0.3 2.6 1.1
H 1.4 0.4 -0.4
H -0.8 -1.8 2.0
H 0.8 -2.4 2.4
H -0.2 -3.9 0.9
H 0.9 -3.0 0.0

20
product, 6.6 kcal/mol relative to the reactant
C -0.9 2.4 -2.7
C -0.3 1.2 -2.1
O 0.8 1.5 -1.3
C -0.1 1.3 2.6
C 0.2 0.3 2.0
C 0.5 -1.0 1.3
O 1.0 -1.0 0.2
C 0.1 -2.2 2.1
N 0.2 -3.4 1.3
H -1.2 3.1 -2.0
H -1.7 2.1 -3.4
H -0.1 2.9 -3.3
H 0.0 0.4 -2.8
H -1.1 0.7 -1.5
H -0.3 2.2 3.0
H 1.1 0.8 -0.8
H -0.9 -2.1 2.5
H 0.8 -2.2 3.0
H 0.5 -4.2 1.8
H 0.9 -3.2 0.5

Bond lengths, start to saddle to product (Å; atoms in order): O3–C4 1.36, 1.55, 3.92; O7–H16 0.96, 1.36, 2.03; O3–H16 4.28, 1.10, 0.96